Isomers, calculated energies in eV (gas phase, electronic energies; best shapes found; machine-learned potential, ±0.02 eV)

| isomer | energy |
|---|---|
| O=C1N=CCCS1 | 0.00 |
| O=CC1=NSCC1 | 0.37 |
| O=C1C2CCSN12 | 1.47 |

| isomer | energy |
|---|---|
| C=C/C(O)=N\CBr | 0.00 |
| C/C=C(/O)C(=N)Br | 0.22 |
| C=C[C@]1(O)N[C@H]1Br | 1.01 |
| C=C[C-](O)/[NH+]=C\Br | 1.78 |
| C[C@@H]1O[C@]12N[C@H]2Br | 1.89 |